Computed reactions, easiest found (gas phase, electronic energies; reactants and products apart; closed-shell steps only)

# CCOC1=C(Cl)SCCN1
→ CC[OH+]C1=C(Cl)SCC[N-]1: Ea = 57.5 ± 0.7 kcal/mol, ΔE = 52.3 ± 0.7 kcal/mol
→ CC/N=C(/OCC)C(=S)Cl: Ea = 76.2 ± 0.7 kcal/mol, ΔE = 4.6 ± 0.7 kcal/mol
→ C=CSC(Cl)C(=N)OCC: Ea = 76.9 ± 0.7 kcal/mol, ΔE = 4.0 ± 0.7 kcal/mol
→ C=CNC(OCC)C(=S)Cl: Ea = 80.7 ± 0.8 kcal/mol, ΔE = 14.7 ± 0.7 kcal/mol
→ C=N/C(OCC)=C(/Cl)SC: Ea = 102.5 ± 0.7 kcal/mol, ΔE = 18.6 ± 0.7 kcal/mol


# CSC(N)(O)N(N)[SiH3]
→ CS.NC(=O)N(N)[SiH3]: Ea = 19.6 ± 0.6 kcal/mol, ΔE = -12.2 ± 0.6 kcal/mol
→ CSC(=O)N(N)[SiH3].N: Ea = 36.3 ± 0.6 kcal/mol, ΔE = -9.3 ± 0.6 kcal/mol
→ CSC(=[NH2+])N([NH-])[SiH3].O: Ea = 39.4 ± 0.6 kcal/mol, ΔE = 27.0 ± 0.6 kcal/mol
→ CSC(=N)N(N)[SiH3].O: Ea = 43.6 ± 0.6 kcal/mol, ΔE = 6.4 ± 0.6 kcal/mol


# C/N=C(\CCl)C(S)NC
→ C/N=C(\CCl)C([S-])[NH2+]C: Ea = 25.8 ± 0.6 kcal/mol, ΔE = 8.9 ± 0.6 kcal/mol
→ C=NC(=C)C(S)NC.Cl: Ea = 59.1 ± 0.6 kcal/mol, ΔE = 17.6 ± 0.6 kcal/mol
→ C=NC(S)/C(C)=N/C.Cl: Ea = 69.4 ± 0.6 kcal/mol, ΔE = 11.8 ± 0.6 kcal/mol
→ C/N=C\CCl.CNC=S: Ea = 72.4 ± 0.6 kcal/mol, ΔE = 9.1 ± 0.6 kcal/mol


# CN[Si]1(C)C[NH+]1[BH-]1C2CC12F
→ CN[Si@]1(C)C[C@H]2C[C@@]2(F)BN1: Ea = 39.1 ± 0.8 kcal/mol, ΔE = -87.7 ± 0.8 kcal/mol


# C#CPCC12N=S1N2.OC1(O)CCC1
→ OC1(O/C=C/PCC23N=S2N3)CCC1: Ea = 51.5 ± 1.0 kcal/mol, ΔE = -29.4 ± 1.0 kcal/mol
→ C=C(OC1(O)CCC1)PCC12N=S1N2: Ea = 59.8 ± 1.0 kcal/mol, ΔE = -26.3 ± 1.0 kcal/mol


# C=NN1CNCCN1CC
→ C/C=N/CCNC/N=N/C: Ea = 36.6 ± 0.7 kcal/mol, ΔE = -9.3 ± 0.7 kcal/mol
→ CC/N=C/CNC/N=N\C: Ea = 53.0 ± 0.7 kcal/mol, ΔE = 0.2 ± 0.7 kcal/mol
→ C=[NH+][N-]CNC/C=N/CC: Ea = 71.2 ± 0.7 kcal/mol, ΔE = 11.3 ± 0.7 kcal/mol


# C/C(O)=C/Cl.NCOC=S
→ CC(=O)[C@H](Cl)[C@@H](S)OCN: Ea = 31.0 ± 0.7 kcal/mol, ΔE = -15.5 ± 0.7 kcal/mol
→ C=C(O)[C@H](Cl)[C@H](S)OCN: Ea = 34.9 ± 0.7 kcal/mol, ΔE = -3.9 ± 0.7 kcal/mol
→ CC(=O)C(Cl)SCOCN: Ea = 38.6 ± 0.7 kcal/mol, ΔE = -10.7 ± 0.7 kcal/mol
→ C/C(=C/Cl)OC(S)OCN: Ea = 38.9 ± 0.7 kcal/mol, ΔE = 3.8 ± 0.7 kcal/mol
→ C=C(O)C(Cl)SCOCN: Ea = 44.7 ± 0.7 kcal/mol, ΔE = 0.3 ± 0.7 kcal/mol


# N=C=C1CCC(=N)O1
→ N#CCCC(O)=C=N: Ea = 63.9 ± 0.6 kcal/mol, ΔE = 0.8 ± 0.6 kcal/mol
→ N#CCCC(=O)C=N: Ea = 69.7 ± 0.6 kcal/mol, ΔE = -23.0 ± 0.6 kcal/mol
→ N=C=CCC(=O)C=N: Ea = 84.1 ± 0.6 kcal/mol, ΔE = 4.2 ± 0.6 kcal/mol


# C=CC(O)BCCC
→ CCCB[C@H]1O[C@@H]1C: Ea = 71.8 ± 0.6 kcal/mol, ΔE = 4.2 ± 0.6 kcal/mol
→ C[C@H]1CB[C@@H](O)CC1: Ea = 80.6 ± 0.6 kcal/mol, ΔE = -20.1 ± 0.6 kcal/mol
→ OC1BCCCCC1: Ea = 80.9 ± 0.6 kcal/mol, ΔE = -15.5 ± 0.6 kcal/mol


# O=C=C1S[C@H]2O[C@@H]12
→ O=C/C=C1\SC1=O: Ea = 17.4 ± 0.5 kcal/mol, ΔE = -29.5 ± 0.5 kcal/mol
→ O=C=C=[S+]/C=C/[O-]: Ea = 30.9 ± 0.5 kcal/mol, ΔE = -5.3 ± 0.5 kcal/mol
→ O=C=C=COC=S: Ea = 36.5 ± 2.1 kcal/mol, ΔE = -12.9 ± 0.5 kcal/mol
→ O=C1OC2C=C1S2: Ea = 56.8 ± 0.6 kcal/mol, ΔE = 42.1 ± 2.1 kcal/mol


# C=C(CC)C(C)(P)CO
→ C=O.CC/C(C)=C(/C)P: Ea = 42.5 ± 0.6 kcal/mol, ΔE = 18.1 ± 0.6 kcal/mol
→ CC/C(CP)=C(/C)CO: Ea = 53.4 ± 0.6 kcal/mol, ΔE = 0.6 ± 0.6 kcal/mol
→ CC[C@]1(C)P[C@]1(C)CO: Ea = 56.5 ± 0.7 kcal/mol, ΔE = -4.7 ± 0.6 kcal/mol
→ CC[C@H]1CP[C@]1(C)CO: Ea = 63.3 ± 2.1 kcal/mol, ΔE = -6.2 ± 0.6 kcal/mol
→ CC[C@H]1COC[C@]1(C)P: Ea = 77.8 ± 0.6 kcal/mol, ΔE = -8.0 ± 0.6 kcal/mol
→ C=C(CC)C(C)P.C=O: Ea = 93.7 ± 0.6 kcal/mol, ΔE = 19.3 ± 0.6 kcal/mol


# C[C@H]1S[C@](O)(Cl)OC[C@H]1CO
→ C[C@H]1SC(=O)OC[C@H]1CO.Cl: Ea = 15.0 ± 0.8 kcal/mol, ΔE = -4.4 ± 0.8 kcal/mol
→ CC(SC(=O)Cl)C(CO)CO: Ea = 46.8 ± 0.8 kcal/mol, ΔE = -3.9 ± 0.8 kcal/mol
→ C[C@@H](S)[C@H](CO)COC(=O)Cl: Ea = 47.4 ± 0.8 kcal/mol, ΔE = -6.1 ± 0.8 kcal/mol
→ C=C1CO[C@@](O)(Cl)S[C@@H]1C.O: Ea = 68.4 ± 0.8 kcal/mol, ΔE = 12.2 ± 0.8 kcal/mol
→ C=C(CO)C(C)SC(O)(O)Cl: Ea = 74.6 ± 0.8 kcal/mol, ΔE = 7.9 ± 0.8 kcal/mol
→ CC[C@@]1(CO)CO[C@@](O)(Cl)S1: Ea = 86.8 ± 0.9 kcal/mol, ΔE = -1.5 ± 0.8 kcal/mol